Loss of acetylene: 9 computed examples (electronic energies, gas phase; closed-shell steps only)

barrier in kJ/mol
C=CN/C(O)=C1/CCCCO1 → C#C.N=C(O)C1CCCCO1: 288 ± 3
C#CC(C)(O)O → C#C.CC(=O)O: 257 ± 1
C#CC(O)(O)CCC(=O)O → C#C.O=C(O)CCC(=O)O: 251 ± 2
C#CC(O)(O)Cc1ccc(Cl)cc1 → C#C.O=C(O)Cc1ccc(Cl)cc1: 272 ± 4
C#CC(O)(O)CCC → C#C.CCCC(=O)O: 253 ± 1
C=CO[C@H](Br)[C@](C)(N)CC → C#C.CC[C@@](C)(N)[C@H](O)Br: 364 ± 3
C=CO/C(CF)=C(\C)C(C)O → C#C.C[C@@H](C(=O)CF)[C@H](C)O: 260 ± 3
C=C[C@H](C#N)[C@H](C)CO → C#C.CC(C=C=N)CO: 357 ± 3
C=CO[Si](O)(C=C)C(F)=S → C#C.C=C[Si](O)(O)C(F)=S: 359 ± 3